Easiest reactions found, calculated (electronic energies, gas phase; products apart; closed-shell steps only; from a machine-learned potential)

Start: OC1(Cl)CCCNO1
  Cl.O=C1CCCNO1   reaction energy +1.6 ± 0.6 kcal/mol, Ea = 23.2 ± 0.6 kcal/mol  (loss of hydrogen chloride)
  Cl.OC1=CCCNO1   reaction energy +20.9 ± 0.6 kcal/mol, Ea = 29.5 ± 0.6 kcal/mol  (loss of hydrogen chloride)
  O=C(Cl)CCCNO   reaction energy -1.0 ± 0.6 kcal/mol, Ea = 54.2 ± 0.6 kcal/mol
  NC(Cl)CCC(=O)O   reaction energy -50.3 ± 0.6 kcal/mol, Ea = 56.1 ± 0.6 kcal/mol

Start: C=C(CC(O)[SiH3])N(N)S
  C=C(C)N(N)S.O=C[SiH3]   reaction energy +19.7 ± 0.6 kcal/mol, Ea = 34.9 ± 0.6 kcal/mol
  C=C(CC(O)[SiH3])N([NH3+])[S-]   reaction energy +23.6 ± 0.7 kcal/mol, Ea = 35.3 ± 0.6 kcal/mol  ([1,3] hydrogen shift)
  C=C(/C=C/[SiH3])N(N)S.O   reaction energy +7.6 ± 0.6 kcal/mol, Ea = 71.9 ± 0.6 kcal/mol  (loss of water)

Start: CS(=O)(=O)CCCS(C)(=O)=O
  C=S(=O)(O)CCCS(C)(=O)=O   reaction energy +45.4 ± 0.8 kcal/mol, Ea = 62.4 ± 0.8 kcal/mol  ([1,3] hydrogen shift)
  CS(=O)(=O)CCC=S(C)(=O)O   reaction energy +39.4 ± 0.8 kcal/mol, Ea = 64.1 ± 0.8 kcal/mol
  CS(=O)(=O)C1CCS1(C)(=O)O   reaction energy +58.2 ± 0.8 kcal/mol, Ea = 71.8 ± 0.8 kcal/mol
  CC(CS(C)(=O)=O)OS(C)=O   reaction energy +10.3 ± 0.8 kcal/mol, Ea = 85.6 ± 0.8 kcal/mol

Start: CO[C@]1(C)CS[C@H]1N
  COC(C)(C=N)CS   reaction energy +4.2 ± 0.6 kcal/mol, Ea = 39.0 ± 0.6 kcal/mol
  C=C(C)OC.NC=S   reaction energy +9.1 ± 0.6 kcal/mol, Ea = 60.5 ± 0.6 kcal/mol  (retro-[2+2] cycloaddition)

Start: C=C=N[C@H](O)[C@H]1CN1C
  CC#N.CN1CC1C=O   reaction energy -13.9 ± 0.6 kcal/mol, Ea = 26.1 ± 0.7 kcal/mol
  CN(/C=C\O)CCC#N   reaction energy -32.6 ± 0.6 kcal/mol, Ea = 51.6 ± 0.6 kcal/mol
  C=C=NC=O.CN1CC1   reaction energy +16.9 ± 0.6 kcal/mol, Ea = 79.6 ± 0.6 kcal/mol
  C#CN[C@H](O)[C@H]1CN1C   reaction energy +14.0 ± 0.6 kcal/mol, Ea = 88.2 ± 0.6 kcal/mol

Start: C[C@H](O)[C@@H]1C[C@@H](O)C1
  C=C[C@@H]1C[C@@H](O)C1.O   reaction energy +15.7 ± 0.3 kcal/mol, Ea = 70.2 ± 0.3 kcal/mol  (loss of water)
  C=CC(C)O.C=CO   reaction energy +19.9 ± 0.3 kcal/mol, Ea = 70.3 ± 2.0 kcal/mol  (retro-[2+2] cycloaddition)
  CC=C1CC(O)C1.O   reaction energy +13.6 ± 0.3 kcal/mol, Ea = 74.1 ± 0.3 kcal/mol  (loss of water)
  C[C@H](O)[C@H]1C=CC1.O   reaction energy +17.7 ± 0.3 kcal/mol, Ea = 74.7 ± 0.3 kcal/mol  (loss of water)
  C[C@@H](CC=O)[C@H](C)O   reaction energy -13.8 ± 0.3 kcal/mol, Ea = 76.8 ± 0.3 kcal/mol
  C[C@H](O)[C@H](C)CC=O   reaction energy -13.3 ± 0.3 kcal/mol, Ea = 77.2 ± 0.3 kcal/mol
  CC=O.OC1CCC1   reaction energy +14.8 ± 0.3 kcal/mol, Ea = 91.2 ± 0.3 kcal/mol  (loss of acetaldehyde)